Easiest reactions found, calculated (electronic energies, gas phase; products apart; from a machine-learned potential)

product, reaction energy, barrier (kcal/mol)

**CC(=C(O)O)C(C)N**
C/C=C(\C)C(=O)O.N	-6.3 ± 0.6	18.3 ± 0.6
CC(=C=O)C(C)N.O	19.1 ± 0.6	47.9 ± 0.6
C/C(N)=C(\C)C(=O)O.[H][H]	2.6 ± 0.6	51.9 ± 0.6
C=C(C(=O)O)C(C)N.[H][H]	16.7 ± 0.6	62.5 ± 0.6


**C[C@@](N)(O)[C@]1(C)C=NCO1**
CC(=O)C1(C)C=NCO1.N	10.5 ± 0.7	40.4 ± 0.7
CC(N)=O.CC1=CNCO1	9.4 ± 0.7	42.2 ± 0.7
CC(=N)O.CC1=CNCO1	19.9 ± 0.7	48.7 ± 0.7
CC(=N)C1(C)C=NCO1.O	14.9 ± 0.7	55.3 ± 0.7
C=N[C@H](C(C)=O)[C@](C)(N)O	6.7 ± 0.7	62.1 ± 0.7
C[C@]12OCN[C@H]1O[C@@]2(C)N	9.4 ± 0.7	66.2 ± 0.7
C=C(/C=N\CO)C(C)(N)O	21.3 ± 0.7	69.0 ± 0.7
C.CC(N)(O)c1cnco1	3.8 ± 0.7	74.4 ± 0.7


**CCC1(N=O)OCP1**
CCC12OCP1[NH+]2[O-]	13.1 ± 0.6	25.1 ± 0.6
CCC1=NOPCO1	-39.9 ± 0.6	38.4 ± 0.6
CC/C(=N/O)PC=O	-28.6 ± 0.6	47.2 ± 2.1
CC/C(N=O)=P/CO	-5.1 ± 2.1	62.1 ± 0.6


**[BH3-][N+]#CCCN**
B/N=C\CCN	-16.7 ± 0.4	24.5 ± 0.4
BN=C=CCN.[H][H]	23.2 ± 0.4	51.9 ± 0.4
N.[BH3-][N+]#CC=C	16.9 ± 0.4	52.7 ± 0.4
C=N.[BH3-][NH+]=C=C	48.1 ± 0.5	55.7 ± 0.4